Substituent effects on [R]C=C with dimethylborane (addition), computed (gas phase, electronic energies; relative to separate molecules; lowest routes found; from a machine-learned potential, ±0.5 kcal/mol)

R = cyanomethyl: C=CCC#N.CBC → CB(C)CCCC#N

barrier, reaction energy (kcal/mol)
ethyl: -0.5, -32.8
methoxymethyl: 2.4, -33.0
cyanomethyl: 2.8, -34.9
methoxy: 3.2, -29.9
fluoro: 3.5, -34.4
difluoromethyl: 3.5, -36.2
vinyl: 3.8, -29.3
2-furyl: 4.2, -30.6
ethynyl: 5.1, -32.5
cyano: 7.2, -35.2